Computed reactions, easiest found (gas phase, no zero-point energy; products apart, ions in contact; machine-learned potential)

# O=CC(Br)SS
- Br.O=CC=S=S: barrier 32.7 ± 0.4 kcal/mol, reaction energy 21.9 ± 0.4 kcal/mol  (loss of hydrogen bromide)
- O=CC(S)SBr: barrier 39.3 ± 0.4 kcal/mol, reaction energy 2.5 ± 0.4 kcal/mol
- O[C@H]1SS[C@H]1Br: barrier 40.1 ± 0.5 kcal/mol, reaction energy 3.1 ± 0.5 kcal/mol
- O[C@H]1SS[C@@H]1Br: barrier 42.3 ± 2.0 kcal/mol, reaction energy 5.0 ± 0.4 kcal/mol
- O/C=C\SSBr: barrier 42.9 ± 2.0 kcal/mol, reaction energy -2.2 ± 0.4 kcal/mol
- O/C=C(/Br)SS: barrier 51.5 ± 0.4 kcal/mol, reaction energy 4.2 ± 0.4 kcal/mol
- O=CS.S=CBr: barrier 60.9 ± 0.5 kcal/mol, reaction energy 20.0 ± 0.4 kcal/mol
# CCOC(C=S)(NOCl)OO
- CCOC(C=S)(N=O)OO.Cl: barrier 15.2 ± 0.8 kcal/mol, reaction energy -9.2 ± 0.8 kcal/mol  (loss of hydrogen chloride)
- CCOC(C=S)(OO)[NH+]([O-])Cl: barrier 18.1 ± 2.2 kcal/mol, reaction energy -2.7 ± 0.8 kcal/mol  ([1,2] shift of a group)
- C#[S+].CCOC(=O)NOCl.[OH-]: barrier 36.4 ± 2.1 kcal/mol, reaction energy 21.4 ± 2.1 kcal/mol
- CCOC(O)(C=S=O)NOCl: barrier 41.8 ± 2.2 kcal/mol, reaction energy -57.8 ± 0.8 kcal/mol
- CCOC(=O)NOCl.OC=S: barrier 43.1 ± 0.8 kcal/mol, reaction energy -78.7 ± 0.8 kcal/mol
# C1[C@H]2P[C@@H]12
- C=CC=P: barrier 41.8 ± 0.3 kcal/mol, reaction energy -16.2 ± 0.3 kcal/mol
# C=C/C(=C\O)N=C=O
- C/C=C(\C=O)N=C=O: barrier 26.7 ± 0.6 kcal/mol, reaction energy -11.0 ± 0.6 kcal/mol  ([1,5] hydrogen shift)
- C=CC1=NC(=O)C1O: barrier 41.4 ± 0.6 kcal/mol, reaction energy 18.4 ± 0.6 kcal/mol  (ring closure (ring of 4))
- N#COCC=C=CO: barrier 65.3 ± 0.6 kcal/mol, reaction energy 45.5 ± 0.6 kcal/mol  ([3,3] sigmatropic shift)
- C=CC1(C=O)N=C1O: barrier 76.8 ± 0.6 kcal/mol, reaction energy 36.6 ± 0.6 kcal/mol
- O=C1C=CC(CO)=N1: barrier 109.0 ± 0.7 kcal/mol, reaction energy -1.0 ± 0.6 kcal/mol
# CC/N=C1\CP1
- C/C=N/C(C)=P: barrier 49.8 ± 0.4 kcal/mol, reaction energy -16.2 ± 0.4 kcal/mol
- CCNC1=PC1: barrier 60.2 ± 0.4 kcal/mol, reaction energy -7.2 ± 0.4 kcal/mol
# C[C@H]1N[C@@H]1OO
- C/C=[NH+]/C=O.[OH-]: barrier 31.6 ± 2.0 kcal/mol, reaction energy -3.5 ± 2.1 kcal/mol  (loss of hydroxide)